Calculated barriers (electronic energies, gas phase; closed-shell steps only)

reactant: CN(C)[C:1]1([CH3:2])C[C:3]1(C)C
product: CN(C)[C:1](C[CH:3](C)C)=[CH2:2]
bonds: broken C1–C3, C2–H4; formed C3–H4
barrier: 286 ± 3 kJ/mol

reactant: CN(C)C1(C)[CH2:1][C:2]1(C)[CH3:3]
product: CN(C)C(C)([CH3:1])[C:2](C)=[CH2:3]
bonds: broken C1–C2, C3–H4; formed C1–H4
barrier: 323 ± 3 kJ/mol

reactant: CC1=C=NC(CN)=C([SH:1])[NH:2]1
product: CC1=C=NC(CN)=C([S-:1])[NH2+:2]1
bonds: broken S1–H3; formed N2–H3
barrier: 189 ± 3 kJ/mol

reactant: CC1=C=NC(CN)=[C:1]([SH:2])[NH:3]1
product: CC1=C=NC(CN)=[C:1]=[N:3]1.[SH2:2]
bonds: broken C1–S2, N3–H4; formed S2–H4
barrier: 253 ± 3 kJ/mol

reactant: C[C:1]1=[C:2]=NC(CN)=C(S)[NH:3]1
product: C/[CH:1]=[N:3]\C(S)=C(\CN)[N+]#[C-:2]
bonds: broken C1–C2, N3–H4; formed C1–H4
barrier: 271 ± 9 kJ/mol

reactant: CC1=[C:1]=NC(CN)=C(S)[NH:2]1
product: Cc1[cH:1]nc(CN)c(S)[n:2]1
bonds: broken N2–H3; formed C1–H3
barrier: 312 ± 3 kJ/mol

reactant: CCC=[C:1]=C1SC(F)SC[NH:2]1
product: CC/C=[CH:1]\C1=[N:2]CSC(F)S1
bonds: broken N2–H3; formed C1–H3
barrier: 187 ± 3 kJ/mol

reactant: CCC=C=C1N[CH2:1][S:2][CH:3](F)[S:4]1
product: CCC=C=C([NH+]=[CH2:1])[S-:4].F[CH:3]=[S:2]
bonds: broken C1–S2, C3–S4
barrier: 191 ± 3 kJ/mol

reactant: CCC=C=C1SC(F)[S:3][CH2:2][NH:1]1
product: CCC=C=C(SC(F)[SH:3])[N:1]=[CH2:2]
bonds: broken N1–H4, C2–S3; formed S3–H4
barrier: 194 ± 3 kJ/mol

reactant: CCC=C=[C:1]1[NH:2]CSC(F)[S:3]1
product: CCC=C=[C:1]=[N:2]CSC(F)[SH:3]
bonds: broken C1–S3, N2–H4; formed S3–H4
barrier: 233 ± 3 kJ/mol

reactant: CSC1=C(C)[C@@H:1]([OH:2])C[C@@H](C)[CH2:3]1
product: CSC1=[CH:3]C(C)C[CH:1]=C1C.[OH2:2]
bonds: broken C1–O2, C3–H4; formed O2–H4
barrier: 284 ± 3 kJ/mol

reactant: C[C@H]1CC([S:2][CH3:1])=C([CH3:3])[C@@H](O)C1
product: C[C@H]1CC(=[S:2])C(=[CH2:3])[C@@H](O)C1.[CH4:1]
bonds: broken C1–S2, C3–H4; formed C1–H4
barrier: 289 ± 3 kJ/mol

reactant: CSC1=C(C)[C@@H:1]([OH:2])[CH2:3][C@@H](C)C1
product: CS/C(CC(C)[CH3:3])=C(\C)[CH:1]=[O:2]
bonds: broken C1–C3, O2–H4; formed C3–H4
barrier: 386 ± 3 kJ/mol

reactant: CCS[S:1][CH2:2][NH2:3]
product: CCS[SH:1].[CH2:2]=[NH:3]
bonds: broken S1–C2, N3–H4; formed S1–H4
barrier: 183 ± 2 kJ/mol

reactant: C[CH2:1][S:2][S:3]CN
product: C[CH:1]=[S:2].NC[SH:3]
bonds: broken C1–H4, S2–S3; formed S3–H4
barrier: 307 ± 2 kJ/mol

reactant: CC[S:1][S:2][CH2:3][NH2:4]
product: CC[S:1][CH2:3][S:2][NH2:4]
bonds: broken S1–S2, C3–N4; formed S1–C3, S2–N4
barrier: 317 ± 2 kJ/mol

reactant: C[CH:4]=C=[C:3](Cl)[Si](O)(Br)[CH:2]=[CH2:1]
product: C[C:4]#C[C@@:3]1(Cl)[Si@](O)(Br)[C@H:2]1[CH3:1]
bonds: broken C4–H5; formed C1–H5, C2–C3
barrier: 202 ± 3 kJ/mol

reactant: C=C[Si](O)(Br)[C:1](=C=C[CH3:3])[Cl:2]
product: C=C[Si](O)(Br)[C:1]#CC=[CH2:3].[ClH:2]
bonds: broken C1–Cl2, C3–H4; formed Cl2–H4
barrier: 215 ± 3 kJ/mol

reactant: C[CH:4]=C=[C:3](Cl)[Si:2](O)(Br)C=[CH2:1]
product: C[CH:4](C#[C:3]Cl)[CH2:1]/C=[Si:2](/O)Br
bonds: broken Si2–C3; formed C1–C4
barrier: 218 ± 3 kJ/mol

reactant: C[CH:4]=C=[C:3](Cl)[Si:2](O)(Br)C=[CH2:1]
product: C[CH:4](C#[C:3]Cl)[CH2:1]/C=[Si:2](\O)Br
bonds: broken Si2–C3; formed C1–C4
barrier: 220 ± 3 kJ/mol

reactant: C=C1O[PH:3]C(=[CH2:4])P1[CH:2]=[CH2:1]
product: C=C1O[P:3]=C2P1[CH2:2][CH2:1][CH2:4]2
bonds: broken P3–H5; formed C1–C4, C2–H5
barrier: 177 ± 9 kJ/mol

reactant: C=C1POC(=[CH2:4])[P:3]1[CH:2]=[CH2:1]
product: C=C1POC([CH3:4])=[P:3]1.[CH:1]#[CH:2]
bonds: broken C1–H5, C2–P3; formed C4–H5
barrier: 243 ± 3 kJ/mol

reactant: C=CP1C(=[CH2:1])[O:2][PH:3]C1=[CH2:4]
product: C=CP1C(=[O:2])[CH2:1][CH2:4]C1=[PH:3]
bonds: broken O2–P3; formed C1–C4
barrier: 261 ± 9 kJ/mol

reactant: C=CP1C(=C)P[O:3][C:1]1=[CH2:2]
product: C=CP(C(=C)P[OH:3])[C:1]#[CH:2]
bonds: broken C1–O3, C2–H4; formed O3–H4
barrier: 314 ± 3 kJ/mol

reactant: O=C1CC[C:2]1([NH2:1])[OH:3]
product: O=C1CC[C:2]1=[O:3].[NH3:1]
bonds: broken N1–C2, O3–H4; formed N1–H4
barrier: 177 ± 2 kJ/mol

reactant: N[C:1]1([OH:2])CC[C:3]1=O
product: N[C:1](CC[CH:3]=O)=[O:2]
bonds: broken C1–C3, O2–H4; formed C3–H4
barrier: 218 ± 2 kJ/mol

reactant: O=C1CC[C:2]1([NH2:1])[OH:3]
product: O=C1CC[C:2]1=[NH:1].[OH2:3]
bonds: broken N1–H4, C2–O3; formed O3–H4
barrier: 239 ± 2 kJ/mol